Easiest reactions found, calculated (gas phase, electronic energies; relative to separate molecules; from a machine-learned potential)

product, barrier, reaction energy (kcal/mol)

Start: FC1=CSCC1.O=C1C=NC1Cl
O=C1[C@@H](Cl)N[C@@H]1[C@@H]1SCC=C1F	25 ± 1	-28 ± 1
O=C1C(Cl)=N[C@@H]1[C@@]1(F)CCSC1	28 ± 2	-34 ± 1
O[C@@]1([C@H]2SCC=C2F)C=N[C@H]1Cl	30 ± 1	-18 ± 1
O=C1C(Cl)=N[C@@H]1[C@@H]1SCC[C@H]1F	34 ± 1	-33 ± 1
O=C1C=N[C@@H](Cl)[C@H]2SCC[C@@]12F	42 ± 1	-50 ± 1
O=C1C=N[C@@H](Cl)[C@]2(F)CCS[C@H]12	49 ± 1	-52 ± 1
O=C1[C@@H](Cl)N=C[C@@]2(F)CCS[C@@H]12	56 ± 1	-50 ± 1